Ring closure (ring of 4), calculated (electronic energies, gas phase; closed-shell steps only; machine-learned potential, ±0.5 kcal/mol)

barrier in kcal/mol
- C=C=C1C(=C)CC1=C → C=C1CC2=C1C(=C)C2: 60.7
- C=C(N)C(=C)CCO → NC1=C(CCO)CC1: 42.9
- C=CC(=C)OC(=C)F → C=C(F)OC1=CCC1: 46.2
- C=Cc1cc(=O)cco1 → O=C1C=COC2=CCC12: 52.2
- C=C(C)c1cc(=O)cco1 → CC1=C2OC=CC(=O)C2C1: 51.1
- CN/C(C)=C(F)/C=N\S → CNC1(C)C(F)=CN1S: 44.1